Calculated start, saddle point and product (gas phase, electronic energies; ±0.8 kcal/mol)

CC(=O)NCC(O)CCl → CC(=O)OC(CN)CCl

Start (Å)
C 1.46 0.43 1.02
C 1.00 0.72 -0.41
O 0.69 1.17 1.95
C 1.40 -1.05 1.38
Cl 2.67 -1.95 0.50
N -0.45 0.66 -0.54
C -1.08 -0.45 -1.04
C -2.53 -0.24 -1.41
O -0.51 -1.52 -1.17
H 2.49 0.77 1.13
H 1.44 0.00 -1.10
H 1.32 1.72 -0.68
H -0.23 1.00 1.75
H 1.59 -1.17 2.44
H 0.45 -1.50 1.10
H -0.94 1.53 -0.62
H -3.07 0.31 -0.64
H -3.00 -1.21 -1.56
H -2.59 0.32 -2.34

Saddle point (Å), 49 kcal/mol above the start
C 1.15 0.13 0.82
C 1.14 0.46 -0.73
O -0.11 0.36 1.30
C 1.57 -1.31 1.06
Cl 3.21 -1.62 0.39
N -0.26 0.93 -0.90
C -1.22 -0.23 -0.67
C -2.54 0.21 -0.15
O -0.92 -1.30 -1.10
H 1.91 0.78 1.29
H 1.31 -0.41 -1.36
H 1.81 1.27 -1.02
H -0.42 1.44 0.00
H 1.61 -1.51 2.12
H 0.89 -2.00 0.57
H -0.43 1.42 -1.78
H -2.42 0.81 0.74
H -3.14 -0.67 0.07
H -3.05 0.79 -0.92

Product (Å), 5 kcal/mol from the start
C 0.89 0.22 0.30
C 0.90 0.54 -1.18
O -0.44 0.20 0.86
C 1.64 -1.06 0.63
Cl 3.40 -0.75 0.60
N 0.25 1.82 -1.44
C -1.30 -0.73 0.42
C -2.68 -0.46 0.96
O -1.01 -1.63 -0.31
H 1.36 1.04 0.85
H 0.36 -0.24 -1.71
H 1.95 0.50 -1.50
H 0.83 2.58 -1.12
H 1.40 -1.40 1.64
H 1.44 -1.85 -0.08
H 0.11 1.95 -2.43
H -2.63 -0.21 2.02
H -3.30 -1.33 0.80
H -3.09 0.39 0.43

Bond lengths, start to saddle to product (Å; atoms in order): O3–H13 0.96, 1.71, 3.34; N6–C7 1.37, 1.52, 3.51; O3–C7 3.84, 2.33, 1.34; N6–H13 2.32, 1.05, 1.01


CC[C@H]1CNS[C@@H]1[C@@H](F)OC → C=[NH+][S-].CC/C=C/C(F)OC (retro-[3+2] cycloaddition)

Start (Å)
C 1.10 1.27 -2.09
C 0.87 -0.10 -1.46
C 0.87 -0.13 0.07
C 2.19 0.32 0.71
N 1.96 0.53 2.14
S 0.50 1.42 2.23
C -0.25 0.69 0.73
C -1.45 -0.15 1.07
F -2.42 0.67 1.65
O -1.96 -0.70 -0.08
C -3.02 -1.62 0.16
H 1.03 1.20 -3.17
H 0.35 1.99 -1.76
H 2.08 1.67 -1.85
H 1.65 -0.79 -1.81
H -0.08 -0.51 -1.81
H 0.72 -1.17 0.38
H 2.51 1.27 0.29
H 2.98 -0.41 0.56
H 1.82 -0.37 2.59
H -0.58 1.51 0.09
H -1.22 -0.91 1.82
H -2.68 -2.42 0.84
H -3.29 -2.05 -0.80
H -3.88 -1.12 0.60

Saddle point (Å), 51 kcal/mol above the start
C 1.05 1.53 -2.15
C 1.17 0.05 -1.80
C 0.56 -0.32 -0.46
C 2.44 0.04 0.75
N 1.93 0.24 1.96
S 0.86 1.46 2.26
C -0.38 0.44 0.17
C -1.44 -0.20 1.01
F -2.13 0.76 1.73
O -2.34 -0.84 0.17
C -3.37 -1.52 0.86
H 1.58 1.74 -3.08
H 0.01 1.81 -2.29
H 1.46 2.16 -1.37
H 2.21 -0.25 -1.84
H 0.66 -0.54 -2.57
H 0.57 -1.38 -0.23
H 2.59 0.91 0.14
H 3.03 -0.85 0.59
H 1.92 -0.55 2.58
H -0.64 1.43 -0.18
H -1.04 -0.91 1.75
H -2.95 -2.23 1.58
H -3.94 -2.06 0.12
H -4.02 -0.82 1.39

Product (Å), 35 kcal/mol from the start
C 0.63 2.20 -2.35
C 0.31 0.72 -2.46
C -0.42 0.13 -1.30
C 2.64 -1.37 0.90
N 1.61 -0.78 1.42
S 1.56 0.43 2.59
C -0.86 0.82 -0.24
C -1.59 0.19 0.90
F -2.96 0.22 0.66
O -1.19 -1.13 1.07
C -1.69 -1.69 2.29
H 1.18 2.54 -3.23
H -0.27 2.79 -2.27
H 1.25 2.41 -1.48
H 1.24 0.15 -2.61
H -0.28 0.54 -3.37
H -0.61 -0.93 -1.33
H 3.63 -1.08 1.22
H 2.47 -2.13 0.15
H 0.69 -1.07 1.09
H -0.71 1.89 -0.16
H -1.43 0.75 1.83
H -1.35 -1.08 3.13
H -1.27 -2.69 2.36
H -2.77 -1.74 2.27

Bond lengths, start to saddle to product (Å; atoms in order): C3–C4 1.53, 2.26, 4.06; S6–C7 1.83, 2.64, 3.75


O[C@H](C[C@H]1CO1)c1ccc(F)cc1 → O=CCCC(O)c1ccc(F)cc1

Start (Å)
C -0.38 0.48 -0.60
C -0.15 1.47 0.53
O 0.04 1.13 -1.79
C 0.35 -0.82 -0.38
C -0.34 -1.99 -0.09
C 0.34 -3.19 0.12
C 1.71 -3.19 0.03
F 2.38 -4.34 0.23
C 2.44 -2.04 -0.26
C 1.75 -0.86 -0.47
C -0.96 2.72 0.36
C -2.27 2.85 0.98
O -1.13 3.52 1.53
H -1.46 0.26 -0.65
H 0.92 1.71 0.57
H -0.42 1.00 1.48
H 0.00 0.50 -2.51
H -1.42 -1.97 -0.03
H -0.19 -4.10 0.35
H 3.51 -2.09 -0.33
H 2.29 0.05 -0.71
H -0.76 3.29 -0.55
H -2.65 2.04 1.59
H -3.01 3.50 0.54

Saddle point (Å), 61 kcal/mol above the start
C -0.29 0.46 -0.81
C -0.38 1.29 0.47
O 0.45 1.23 -1.74
C 0.34 -0.88 -0.54
C -0.45 -1.99 -0.25
C 0.12 -3.23 0.04
C 1.50 -3.33 0.03
F 2.06 -4.52 0.30
C 2.32 -2.25 -0.26
C 1.73 -1.02 -0.54
C -1.03 2.61 0.25
C -1.80 3.28 1.31
O -1.59 4.60 1.43
H -1.31 0.29 -1.18
H 0.65 1.43 0.83
H -0.91 0.73 1.24
H 0.52 0.74 -2.55
H -1.53 -1.90 -0.25
H -0.48 -4.09 0.26
H 3.39 -2.38 -0.26
H 2.35 -0.17 -0.77
H -0.71 3.21 -0.59
H -1.48 2.85 2.28
H -2.87 2.99 1.24

Product (Å), -21 kcal/mol from the start
C -0.44 0.43 -0.77
C -0.43 1.34 0.45
O 0.22 1.15 -1.80
C 0.23 -0.89 -0.47
C -0.53 -2.02 -0.20
C 0.07 -3.23 0.11
C 1.45 -3.29 0.14
F 2.04 -4.45 0.44
C 2.24 -2.19 -0.13
C 1.62 -0.98 -0.43
C -1.18 2.65 0.21
C -1.21 3.48 1.46
O -0.79 4.61 1.54
H -1.48 0.24 -1.05
H 0.61 1.55 0.72
H -0.88 0.80 1.29
H 0.24 0.59 -2.58
H -1.61 -1.96 -0.24
H -0.51 -4.12 0.32
H 3.32 -2.28 -0.09
H 2.22 -0.11 -0.65
H -0.74 3.22 -0.60
H -1.65 2.99 2.35
H -2.22 2.42 -0.06

Bond lengths, start to saddle to product (Å; atoms in order): C11–O13 1.43, 2.38, 2.40; C12–H24 1.08, 1.11, 2.11; C11–H24 2.21, 2.12, 1.09